FC(F)(F)c1ccc(CN=C=S)cc1 with 5 partners: lowest computed barriers found (gas phase, electronic energies; relative to separate molecules; ±1.1 kcal/mol)

formonitrile oxide: FC(F)(F)c1ccc(C/N=c2\oncs2)cc1, barrier 13.5 kcal/mol, ΔE -34.8 kcal/mol
phosphaethene: CPC1C=C(C(F)(F)F)C=C/C1=C\N=C=S, barrier 23.4 kcal/mol, ΔE -7.0 kcal/mol
hydroxylamine: NOC(=S)NCc1ccc(C(F)(F)F)cc1, barrier 34.4 kcal/mol, ΔE -18.4 kcal/mol
methylborane: CB[C@@]1(C(F)(F)F)C=C[C@H](CN=C=S)C=C1, barrier 38.4 kcal/mol, ΔE -2.1 kcal/mol
phosphine: FC(F)(F)c1ccc(CNC(P)=S)cc1, barrier 52.1 kcal/mol, ΔE -16.3 kcal/mol